Computed reactions and their energies (gas phase, no zero-point energy; reactants and products apart; closed-shell steps only; from a machine-learned potential, ±0.7 kcal/mol)

CC(=O)C#CCl.NOCCCl
→ CC(O)(C#CCl)NOCCCl: energy change -13 kcal/mol
→ CC(O)=C=C(Cl)C(Cl)CON: energy change -22 kcal/mol

C[C@H]1CC(C)(C)[C@@]1(C)N
→ C/C=C(/C)N.C=C(C)C: energy change 16 kcal/mol
→ CC(=N)C(C)CC(C)C: energy change -8 kcal/mol
→ CCCC(C)(C)C(C)=N: energy change -6 kcal/mol

C/C=N/SC.O=NC1C=CO1
→ C=CN(SC)[C@H]1C[C@H](N=O)O1: energy change -27 kcal/mol

CCN1OC1/C(C)=N/C=O
→ CCNC(=O)/C(C)=N/C=O: energy change -68 kcal/mol
→ C/C=N/C(O)/C(C)=N/C=O: energy change -47 kcal/mol
→ C/C=N\C(O)/C(C)=N/C=O: energy change -42 kcal/mol
→ C/C(C=O)=N\C=O.C=NC: energy change -19 kcal/mol
→ CCN1O[C@H]1[C@H]1COC=N1: energy change -2 kcal/mol

CCC1(C)C=CP(C)C1
→ C=C.CC1=CCP(C)C1: energy change 23 kcal/mol
→ CCC1(C)CC#P(C)C1: energy change 60 kcal/mol
→ CC[C@]12C[C@H]1CP(C)C2: energy change 7 kcal/mol
→ CC[C@]1(C)[C@H]2CP(C)[C@H]21: energy change 25 kcal/mol

N=C=NO.O=N[C@@H]1[C@@H]2O[C@H]12
→ N=C(NO)ON=C1[C@H]2O[C@H]12: energy change -31 kcal/mol